Isomers by computed energy, kJ/mol (gas phase, electronic energies; best shapes found; ±2 kJ/mol)

C=C1CCN/C1=N\C  0
C=CC(=C)/C(N)=N/C  49
C/N=C(\N)C1=CCC1  75
C=CC1CN(C)C1=N  77

C/C=C(C)\C=C(\C)N  0
CC/C(C)=C\C(C)=N  2
C=C/C(C)=C\C(C)N  36

FC1=CC=NCC12CC2  0
C=C1CN=C[C@H]2C[C@@]12F  18
FC1=C2CCC1C=NC2  111

C=C1OC[C@H](N)[C@@H]1O  0
C=C[C@]1(O)OC[C@@H]1N  62
C=C[C@]1(O)N[C@H]1CO  81
C=C=C(O)C(N)CO  96